Lowest calculated barriers found (gas phase, electronic energies; reactants and products apart; closed-shell steps only; machine-learned potential)

From CCO.CSC(=O)CB(O)O
- CSC(O)(CCO)CB(O)O: reaction energy -6.1 ± 0.8 kcal/mol, Ea = 78.1 ± 0.8 kcal/mol  (addition)

---

From CSC(=O)CS(C)(=O)=O.c1c[nH]cn1
- CS[C@@]1(CS(C)(=O)=O)O[C@H]2C=N[C@@H]1N2: reaction energy 26.6 ± 1.0 kcal/mol, Ea = 43.9 ± 1.0 kcal/mol  ([4+2] cycloaddition)
- CS.CS(=O)(=O)CC(=O)n1ccnc1: reaction energy 4.5 ± 1.0 kcal/mol, Ea = 54.9 ± 1.0 kcal/mol
- CSC(=O)CS(C)=O.On1ccnc1: reaction energy 54.4 ± 1.0 kcal/mol, Ea = 99.6 ± 1.0 kcal/mol

---

From CCO[C@@H]1O[C@H]1C
- CCOCC(C)=O: reaction energy -18.1 ± 0.3 kcal/mol, Ea = 57.8 ± 0.3 kcal/mol
- CCOC(=O)CC: reaction energy -40.9 ± 0.3 kcal/mol, Ea = 66.8 ± 2.0 kcal/mol

---

From C=C(F)C1=C2CN2O1.O=C1CC1N=S
- O=C1C/C=N/SC/C(F)=C2\ON3CC123: reaction energy -106.5 ± 2.2 kcal/mol, Ea = -2.4 ± 2.2 kcal/mol

---

From C=C1NC1(C)Br.N=NC(S)CO
- C[C@@]1(Br)N=C1CN(N)[C@@H](S)CO: reaction energy -20.8 ± 0.8 kcal/mol, Ea = 30.3 ± 0.9 kcal/mol  (addition)
- C[C@@]1(Br)N[C@@H]1CN/N=C(/S)CO: reaction energy -35.0 ± 0.8 kcal/mol, Ea = 32.7 ± 0.8 kcal/mol  (addition)
- C[C@@]1(Br)N[C@]1(C)OC[C@H](S)N=N: reaction energy -25.3 ± 0.8 kcal/mol, Ea = 53.5 ± 0.8 kcal/mol  (addition)

---

From NCC1=C(O)COC1
- NCC1COCC1=O: reaction energy -7.2 ± 0.6 kcal/mol, Ea = 43.7 ± 0.6 kcal/mol
- C=C1COC=C1O.N: reaction energy 16.5 ± 0.6 kcal/mol, Ea = 75.6 ± 0.6 kcal/mol  (loss of ammonia)
- COCC(=C=O)CN: reaction energy 18.1 ± 0.6 kcal/mol, Ea = 93.5 ± 0.6 kcal/mol
- C=N.OC1=CCOC1: reaction energy 28.7 ± 0.6 kcal/mol, Ea = 96.7 ± 0.6 kcal/mol

---

From CC(Cl)(C#CS)OC=O
- CC(=C=C=S)OC=O.Cl: reaction energy 8.2 ± 0.6 kcal/mol, Ea = 41.3 ± 0.6 kcal/mol  (loss of hydrogen chloride)
- CC(Cl)=C=C(S)OC=O: reaction energy -0.5 ± 0.6 kcal/mol, Ea = 42.4 ± 0.6 kcal/mol  ([3,3] sigmatropic shift)
- CC(Cl)(C=C=S)OC=O: reaction energy -16.8 ± 0.6 kcal/mol, Ea = 44.7 ± 0.6 kcal/mol
- CC(Cl)=C=CS.O=C=O: reaction energy -24.4 ± 0.6 kcal/mol, Ea = 48.4 ± 0.6 kcal/mol  (loss of carbon dioxide)
- C=C(Cl)C#CS.O=CO: reaction energy 11.2 ± 0.6 kcal/mol, Ea = 49.1 ± 0.6 kcal/mol  (loss of formic acid)

---

From CC/C(=C/N)CO[SiH](C)N
- C=C(C=N)CC.C[SiH](N)O: reaction energy 7.4 ± 0.7 kcal/mol, Ea = 36.2 ± 0.8 kcal/mol
- CC[C@@H]1CO[Si@H](C)N[C@@H]1N: reaction energy -6.6 ± 0.7 kcal/mol, Ea = 56.4 ± 0.7 kcal/mol

---

From C#[N+][O-].CSC(=O)Cc1ccncc1
- C#N.CS(=O)C(=O)Cc1ccncc1: reaction energy -24.5 ± 1.0 kcal/mol, Ea = 49.2 ± 1.0 kcal/mol  (substitution at oxygen)
- CS/C=N\OC(=O)Cc1ccncc1: reaction energy -32.0 ± 1.0 kcal/mol, Ea = 63.7 ± 2.2 kcal/mol

---

From CS.CSC(=O)CC(N)=O
- CSC(=O)CC(N)(O)SC: reaction energy 3.0 ± 0.7 kcal/mol, Ea = 31.4 ± 0.7 kcal/mol  (addition)
- CSC(=O)CC(=O)SC.N: reaction energy 5.6 ± 0.7 kcal/mol, Ea = 44.1 ± 0.7 kcal/mol

---

From CSC(=O)CCC(C)=O.O
- CSC(=O)CCC(C)(O)O: reaction energy -9.2 ± 0.7 kcal/mol, Ea = 33.5 ± 0.7 kcal/mol  (addition)
- CC(=O)CCC(=O)O.CS: reaction energy -1.7 ± 0.7 kcal/mol, Ea = 40.2 ± 0.7 kcal/mol
- C.CSC(=O)CCC(=O)O: reaction energy -10.7 ± 0.7 kcal/mol, Ea = 74.6 ± 0.7 kcal/mol

---

From CSC(=O)Cc1ccc(F)cc1.NO
- CSC(O)(Cc1ccc(F)cc1)ON: reaction energy -3.9 ± 1.0 kcal/mol, Ea = 39.9 ± 1.0 kcal/mol  (addition)
- CSC(=O)CC1=CC=C(F)C(NO)C1: reaction energy 12.9 ± 1.0 kcal/mol, Ea = 67.6 ± 1.0 kcal/mol  (addition)